Isomers by computed energy, kcal/mol (gas phase, electronic energies; best shapes found; ±0.5 kcal/mol)

| isomer | energy |
|---|---|
| C[S+]1C2CCCC21 | 0 |
| CC1CCCC=[S+]1 | 0 |
| CSC1C[CH+]CC1 | 34 |